Isomers by computed energy, kcal/mol (electronic energies, gas phase; best shapes found; machine-learned potential, ±0.6 kcal/mol)

CCC(=N)CNN  0.0
NNCC1(N)CC1  11.9
NNCC1([NH3+])[CH-]C1  87.1

NCN1CCOC1=S  0.0
S=C1NCNCCO1  7.8
OCCN1CNC1=S  19.2
C=NCCOC(=N)S  25.3
SC12NCN1CCO2  31.8
OCCN1CN=C1S  39.1

CC(S)(Cl)C(=O)C(=O)Cl  0.0
C[C@]1(Cl)S[C@]1(O)C(=O)Cl  4.5
C[C@]1(Cl)S[C@@]1(O)C(=O)Cl  5.5
C[C@]1(Cl)S[C@](O)(Cl)C1=O  7.4

NN=C1CC(Cl)C1  0.0
NNC1=CC(Cl)C1  8.2
CC(Cl)C[C]N=N  15.6